Calculated relative energies of isomers, kcal/mol (electronic energies, gas phase; best shapes found)

NN1CSCC(N=O)C1  0.0
NN(CS)CC1=NOC1  12.6 ± 0.6
C=C(CN(N)CS)N=O  14.6 ± 0.6
C=C(C[NH+](N)C[S-])N=O  29.1 ± 0.6
CC(CN(N)C[S-])=[N+]=O  35.3 ± 2.1

C=C/C(=C/N=C\C)C(C)C  0.0
C=NC(C)CC#CC(C)C  14.6 ± 0.7
C=C=C(C/N=C\C)C(C)C  16.8 ± 0.7

NC1C=NCCO1  0.0
NCC/N=C\C=O  11.1 ± 0.5
C=C/N=C\C(N)O  12.2 ± 0.5
N=C/C=N\CCO  12.5 ± 0.5

N=C1CCC=C1F  0.0
NC1=CCC=C1F  2.6 ± 0.5
NC1=C(F)C=CC1  4.9 ± 0.5
NC1C=CC=C1F  11.5 ± 0.5

c1ncc(C2CO2)o1  0.0
C1=NCO[C@@]12[C@H]1O[C@H]12  54.5 ± 0.6
C1#[N+][CH-]O[C@H]1[C@@H]1CO1  66.8 ± 0.6

PCC(P)=S  0.0
PC1(S)CP1  0.6 ± 0.4
P=C(S)CP  0.7 ± 0.3
PC1(P)CS1  1.5 ± 0.3
P/C=C(\P)S  4.6 ± 0.3

C[C@H]1SSCC[C@@H]1N  0.0
N[C@H]1CCC[C@H]1SS  6.2 ± 0.6
C=C[C@H](N)[C@@H](C)SS  20.6 ± 0.6
C[C@H]1N[C@@H]1[C@@H](C)SS  27.9 ± 0.6

COC(=O)[C@H]1NN=C[C@@H]1C  0.0
COC(=O)CC(C)C=[N+]=[N-]  14.4 ± 0.7
COC(=O)C/C(C)=C/N=N  16.3 ± 0.7
COC(=O)CC(C)C1N=N1  21.7 ± 0.7
C/N=N\C=C\CC(=O)OC  30.2 ± 0.7

O=NOc1cnco1  0.0
O=[N+]([O-])c1cnco1  4.8 ± 0.6
C#[N+]/C=C(\[O-])[N+](=O)[O-]  43.1 ± 0.6
[O-][N+]1=C2OC=NC2O1  54.9 ± 0.6
[O-]N(O)C1=C=[N+]=CO1  67.6 ± 0.6
[O-][N+]1=C2C=NC(O2)O1  77.4 ± 0.6

CC(CC(F)(F)F)OP(=O)(O)O  0.0
CC1OP(O)(O)(O)C1C(F)(F)F  30.6 ± 0.8
CC1(CC(F)(F)F)OP1(O)(O)O  46.0 ± 0.8